Lowest calculated barriers found (gas phase, no zero-point energy; reactants and products apart; from a machine-learned potential)

From CCC1(CC)BC1
→ BC/C(=C\C)CC: barrier 0.44 ± 0.02 eV; ΔE = -0.66 ± 0.02 eV
→ BC=C(CC)CC: barrier 1.53 ± 0.02 eV; ΔE = -0.75 ± 0.02 eV
→ BCCC(=C)CC: barrier 1.60 ± 0.02 eV; ΔE = -0.47 ± 0.02 eV

* * *

From CNC1ON1C.CSP1CCS1
→ C=C.CNC1O[N+]1(C)P([S-])SC: barrier 1.42 ± 0.04 eV; ΔE = 0.48 ± 0.04 eV

* * *

From C/C(=C/OC(=O)F)OC(C)C
→ C=CC.CC(=O)COC(=O)F: barrier 2.02 ± 0.03 eV; ΔE = 0.27 ± 0.03 eV
→ C/C=C/OC(=O)F.CC(C)=O: barrier 3.28 ± 0.09 eV; ΔE = 0.10 ± 0.03 eV
→ C=C=COC(=O)F.CC(C)O: barrier 3.57 ± 0.03 eV; ΔE = 1.52 ± 0.03 eV